Computed reactions, easiest found (electronic energies, gas phase; products apart; closed-shell steps only)

Reactant: CP(C)[C@@H]1C(=O)N[C@H]1CC(=O)O
Product: CP(C)[C@@H]1C(O)=N[C@H]1CC(=O)O
Barrier: 65.3 ± 0.8 kcal/mol
Reaction energy: 17.9 ± 0.8 kcal/mol

Reactant: CP(C)[C@@H]1C(=O)N[C@H]1CC(=O)O
Product: CP(C)C=C=O.N=CCC(=O)O
Barrier: 67.3 ± 0.8 kcal/mol
Reaction energy: 33.9 ± 0.8 kcal/mol

Reactant: CP(C)[C@@H]1C(=O)N[C@H]1CC(=O)O
Product: CP(C)[C@@H]1C(=O)N[C@H]1C=C(O)O
Barrier: 77.5 ± 0.8 kcal/mol
Reaction energy: 26.3 ± 0.8 kcal/mol

Reactant: CP(C)[C@@H]1C(=O)N[C@H]1CC(=O)O
Product: C[C@@H]1NC(=O)[C@H]1P(C)C.O=C=O
Barrier: 78.0 ± 0.8 kcal/mol
Reaction energy: -4.1 ± 0.8 kcal/mol

Reactant: CP(C)[C@@H]1C(=O)N[C@H]1CC(=O)O
Product: CP(C)C1=C(O)NC1CC(=O)O
Barrier: 88.9 ± 0.8 kcal/mol
Reaction energy: 28.2 ± 0.8 kcal/mol

Reactant: CP(C)[C@@H]1C(=O)N[C@H]1CC(=O)O
Product: CP(C)CC(CC(=O)O)N=C=O
Barrier: 100.0 ± 0.8 kcal/mol
Reaction energy: -3.5 ± 0.8 kcal/mol

* * *

Reactant: O=C1C/C1=N/C1CC1
Product: C=C=NC1CC1.[C-]#[O+]
Barrier: 27.4 ± 2.1 kcal/mol
Reaction energy: -24.9 ± 0.6 kcal/mol

* * *

Reactant: C=C/C(C[SiH2]N)=C(\N)O
Product: C/C=C(/C[SiH2]N)C(=N)O
Barrier: 33.2 ± 0.6 kcal/mol
Reaction energy: -4.4 ± 0.6 kcal/mol

Reactant: C=C/C(C[SiH2]N)=C(\N)O
Product: C=C/C(C[SiH2]N)=C(\[NH3+])[O-]
Barrier: 43.6 ± 0.6 kcal/mol
Reaction energy: 23.9 ± 0.6 kcal/mol

Reactant: C=C/C(C[SiH2]N)=C(\N)O
Product: C=CC(C[SiH2]N)C(N)=O
Barrier: 52.1 ± 0.6 kcal/mol
Reaction energy: -12.0 ± 0.6 kcal/mol

Reactant: C=C/C(C[SiH2]N)=C(\N)O
Product: C=CC(=C)C(N)=O.N[SiH3]
Barrier: 59.8 ± 0.6 kcal/mol
Reaction energy: 16.8 ± 0.6 kcal/mol

Reactant: C=C/C(C[SiH2]N)=C(\N)O
Product: C=C/C(C[SiH2][NH3+])=C(\[NH-])O
Barrier: 60.0 ± 0.6 kcal/mol
Reaction energy: 42.3 ± 0.6 kcal/mol

Reactant: C=C/C(C[SiH2]N)=C(\N)O
Product: CC1N[SiH2]C/C1=C(/N)O
Barrier: 74.6 ± 0.6 kcal/mol
Reaction energy: -1.3 ± 0.6 kcal/mol

Reactant: C=C/C(C[SiH2]N)=C(\N)O
Product: N[C@@H](O)C1=CC[Si@H](N)C1
Barrier: 78.7 ± 0.7 kcal/mol
Reaction energy: -13.4 ± 0.6 kcal/mol

* * *

Reactant: O=C1CC(Br)N1
Product: Br.O=C1CC=N1
Barrier: 39.6 ± 0.4 kcal/mol
Reaction energy: 31.6 ± 0.5 kcal/mol

Reactant: O=C1CC(Br)N1
Product: N=CCC(=O)Br
Barrier: 42.5 ± 0.4 kcal/mol
Reaction energy: 3.1 ± 0.4 kcal/mol

Reactant: O=C1CC(Br)N1
Product: Br.O=C1C=CN1
Barrier: 48.1 ± 0.4 kcal/mol
Reaction energy: 37.2 ± 0.4 kcal/mol

Reactant: O=C1CC(Br)N1
Product: C=CBr.N=C=O
Barrier: 55.5 ± 0.4 kcal/mol
Reaction energy: 12.8 ± 0.4 kcal/mol

Reactant: O=C1CC(Br)N1
Product: OC1=NC(Br)C1
Barrier: 64.9 ± 0.4 kcal/mol
Reaction energy: 15.9 ± 0.4 kcal/mol

Reactant: O=C1CC(Br)N1
Product: NC(Br)C=C=O
Barrier: 83.2 ± 0.4 kcal/mol
Reaction energy: 12.0 ± 0.4 kcal/mol

Reactant: O=C1CC(Br)N1
Product: OC1=CC(Br)N1
Barrier: 89.1 ± 0.4 kcal/mol
Reaction energy: 31.3 ± 0.4 kcal/mol

Reactant: O=C1CC(Br)N1
Product: CC(Br)N=C=O
Barrier: 98.4 ± 0.4 kcal/mol
Reaction energy: -7.9 ± 0.4 kcal/mol

* * *

Reactant: C=C(C)C1CNC1=O
Product: C=[NH+]/C([O-])=C/C(=C)C
Barrier: 46.2 ± 2.1 kcal/mol
Reaction energy: 29.7 ± 0.6 kcal/mol

Reactant: C=C(C)C1CNC1=O
Product: C=CC(=C)C.N=C=O
Barrier: 51.9 ± 0.6 kcal/mol
Reaction energy: 6.4 ± 0.6 kcal/mol

Reactant: C=C(C)C1CNC1=O
Product: C=C(C)C1CN=C1O
Barrier: 63.5 ± 0.6 kcal/mol
Reaction energy: 15.8 ± 0.6 kcal/mol

Reactant: C=C(C)C1CNC1=O
Product: C=NC(=O)C=C(C)C
Barrier: 68.3 ± 0.6 kcal/mol
Reaction energy: 4.3 ± 0.6 kcal/mol

Reactant: C=C(C)C1CNC1=O
Product: CC(C)=CCN=C=O
Barrier: 69.5 ± 0.6 kcal/mol
Reaction energy: -8.0 ± 0.6 kcal/mol

Reactant: C=C(C)C1CNC1=O
Product: C=C(C)C(=C=O)CN
Barrier: 77.7 ± 0.6 kcal/mol
Reaction energy: 12.6 ± 0.6 kcal/mol

Reactant: C=C(C)C1CNC1=O
Product: C=C(C)CCN=C=O
Barrier: 94.0 ± 0.6 kcal/mol
Reaction energy: -8.3 ± 0.6 kcal/mol

* * *

Reactant: COC(=O)CO[O+](C)[Al-]([Cl])([Cl])[Cl]
Product: C=[O+][Al-]([Cl])([Cl])[Cl].COC(=O)CO
Barrier: 38.5 ± 2.2 kcal/mol
Reaction energy: -47.8 ± 0.8 kcal/mol